Calculated reactions, lowest barriers found (gas phase, no zero-point energy; machine-learned potential, ±2 kJ/mol)

{
  "reactant": "C#CN(C)C1=CC1",
  "reactions_kj_mol": [
    {
      "product": "C=C1C=C[C]N1C",
      "barrier": 178,
      "reaction_energy": -194,
      "type": "[1,5] shift of a group"
    },
    {
      "product": "C=[C-][N+](C)=C1C=C1",
      "barrier": 227,
      "reaction_energy": 138,
      "type": "[1,5] hydrogen shift"
    },
    {
      "product": "C#CN1[C@@H]2C[C@@]21C",
      "barrier": 304,
      "reaction_energy": -3
    }
  ]
}